Calculated reactions, lowest barriers found (gas phase, no zero-point energy; reactants and products apart; machine-learned potential, ±0.9 kcal/mol)

Start: ClC1=C=NCN1.N=NC12N=S1N2

| product | barrier (kcal/mol) | reaction energy (kcal/mol) |
|---|---|---|
| N=NC12N=S1(C1(Cl)C=NCN1)=N2 | -7.3 | -49.8 |
| ClC12NCN=C1NN2C12N=S1N2 | -0.6 | -50.6 |


Start: O=C(O)N(C(=O)O)c1ccncc1

| product | barrier (kcal/mol) | reaction energy (kcal/mol) |
|---|---|---|
| O=C=O.OC(O)=Nc1ccncc1 | 14.6 | 8.9 |